Calculated reactions, lowest barriers found (electronic energies, gas phase; products apart, ions in contact; closed-shell steps only; machine-learned potential)

C[C@]1(C=O)O[C@H]1F
  CC(=C=O)OCF   barrier 49.6 ± 0.5 kcal/mol   reaction energy +11.6 ± 0.5 kcal/mol
  CC(C=O)C(=O)F   barrier 53.3 ± 2.1 kcal/mol   reaction energy -32.3 ± 0.5 kcal/mol
  CC(F)(C=O)C=O   barrier 54.0 ± 0.5 kcal/mol   reaction energy -11.8 ± 0.5 kcal/mol
  C=C(C=O)C(O)F   barrier 62.5 ± 0.5 kcal/mol   reaction energy -12.8 ± 0.5 kcal/mol
  CC(F)C(=O)C=O   barrier 69.9 ± 0.5 kcal/mol   reaction energy -12.8 ± 0.5 kcal/mol
  CC(=C=O)C(O)F   barrier 71.2 ± 2.1 kcal/mol   reaction energy -12.6 ± 0.5 kcal/mol
ONC1C=C1Br
  C=C(Br)/C=[NH+]\[O-]   barrier 18.6 ± 0.4 kcal/mol   reaction energy -38.1 ± 0.4 kcal/mol
ClOC12CCN1SC2
  O=C1CCN=[S+]C1.[Cl-]   barrier 30.0 ± 2.1 kcal/mol   reaction energy -10.8 ± 2.1 kcal/mol  (loss of chloride)
S=C1OCC=CCO1
  C=CC1COC(=O)S1   barrier 30.7 ± 0.6 kcal/mol   reaction energy -27.5 ± 0.6 kcal/mol  ([3,3] sigmatropic shift)
  S[C@]12OC=C[C@H]1CO2   barrier 72.6 ± 0.6 kcal/mol   reaction energy +6.3 ± 0.6 kcal/mol
  S=C1OC=CC=CO1.[H][H]   barrier 74.2 ± 0.6 kcal/mol   reaction energy +37.2 ± 0.6 kcal/mol  (loss of hydrogen)
  C1O[C@]23OC[C@@H]2[C@H]1S3   barrier 79.4 ± 2.1 kcal/mol   reaction energy +63.7 ± 0.6 kcal/mol
CO[Si@H](C)S[C@@]1(C)CO[C@H]1C
  C=C[C@](C)(CO)S[Si@@H](C)OC   barrier 64.2 ± 0.8 kcal/mol   reaction energy -5.5 ± 0.8 kcal/mol
  C.C[C@@H]1OC[C@]1(C)S[Si](C)=O   barrier 84.0 ± 0.8 kcal/mol   reaction energy +10.8 ± 0.8 kcal/mol  (loss of methane)
C=C(CNS)C(C)P
  C=C(/C=[NH+]/[S-])C(C)P.[H][H]   barrier 49.6 ± 0.6 kcal/mol   reaction energy +28.6 ± 0.6 kcal/mol  (loss of hydrogen)
  C[C@H]1P[C@]1(C)CNS   barrier 56.1 ± 0.6 kcal/mol   reaction energy -6.5 ± 0.6 kcal/mol
  C[C@H](P)[C@H]1CNSC1   barrier 69.0 ± 0.6 kcal/mol   reaction energy -17.2 ± 0.6 kcal/mol
  C=C1CNPC1C.S   barrier 70.5 ± 2.1 kcal/mol   reaction energy -15.6 ± 0.6 kcal/mol  (loss of hydrogen sulfide)
CN1OC2(O)CCP1CN2
  CN(O)P1CCC(=O)NC1   barrier 31.4 ± 0.7 kcal/mol   reaction energy -8.8 ± 0.7 kcal/mol
  CN1OC(=O)CCP1CN   barrier 38.8 ± 0.7 kcal/mol   reaction energy -6.0 ± 0.7 kcal/mol
  CN(O)P1CCC(O)=NC1   barrier 41.2 ± 0.7 kcal/mol   reaction energy +1.7 ± 0.7 kcal/mol
  CN=P12CCC(O)(NC1)O2   barrier 41.8 ± 0.7 kcal/mol   reaction energy -41.8 ± 0.7 kcal/mol  ([1,2] shift of a group)
  C=NC(=O)CC/P=N/C.O   barrier 69.1 ± 0.8 kcal/mol   reaction energy -2.8 ± 0.7 kcal/mol  (loss of water)
  CCP1CNC(=O)ON1C   barrier 74.8 ± 0.7 kcal/mol   reaction energy -10.8 ± 0.7 kcal/mol
FCC1CN=NN1
  CC(=N)CF.N#N   barrier 37.2 ± 0.5 kcal/mol   reaction energy -50.3 ± 0.5 kcal/mol  (loss of nitrogen)
  C=[N+]=[N-].N=CCF   barrier 41.1 ± 0.5 kcal/mol   reaction energy +26.6 ± 0.5 kcal/mol  (retro-[3+2] cycloaddition)
  FCC1CN=[NH+][N-]1   barrier 64.2 ± 0.5 kcal/mol   reaction energy +15.0 ± 0.5 kcal/mol  ([1,2] hydrogen shift)
  C=C1CN=NN1.F   barrier 68.5 ± 0.5 kcal/mol   reaction energy +8.4 ± 0.5 kcal/mol  (loss of hydrogen fluoride)
  FCC1C=[NH+][N-]N1   barrier 72.4 ± 0.5 kcal/mol   reaction energy +31.7 ± 0.5 kcal/mol  ([1,2] hydrogen shift)
  N=NNC/C=C/F   barrier 78.9 ± 2.1 kcal/mol   reaction energy +18.5 ± 0.5 kcal/mol
NC(/C=C/O)=C1\NCC1F
  NC1=C[C@H](O)[C@@]12NC[C@@H]2F   barrier 34.4 ± 0.7 kcal/mol   reaction energy +6.5 ± 0.7 kcal/mol  (ring closure (ring of 4))
  N/C(=C/CO)C1=C(F)CN1   barrier 44.9 ± 0.7 kcal/mol   reaction energy +10.4 ± 0.7 kcal/mol  ([1,5] hydrogen shift)
  [NH-]/C(=C\CO)C1=[NH+]CC1F   barrier 64.6 ± 0.8 kcal/mol   reaction energy +37.9 ± 2.1 kcal/mol  ([1,4] hydrogen shift)
C=C(C)C(=C)[C@H](C)[C@@H](Cl)[SiH2]C
  CC(C)=C1C[Si@H](C)[C@H](Cl)[C@H]1C   barrier 50.3 ± 0.8 kcal/mol   reaction energy -23.2 ± 0.8 kcal/mol
  C=C1[C@H](C)[C@H]2C[C@@]12C.C[SiH2]Cl   barrier 51.5 ± 0.8 kcal/mol   reaction energy +3.6 ± 0.8 kcal/mol
  CC1=C(C)[C@H](C)[C@@H](Cl)[Si@@H](C)C1   barrier 57.2 ± 0.8 kcal/mol   reaction energy -25.4 ± 0.8 kcal/mol
  C=C1[C@H](C)[C@@H](Cl)[Si@@H](C)C[C@H]1C   barrier 60.9 ± 0.8 kcal/mol   reaction energy -24.9 ± 0.8 kcal/mol
CCC(N=O)ON
  CC/C=N\[O-].[NH2+]=O   barrier 33.5 ± 0.5 kcal/mol   reaction energy +27.3 ± 0.5 kcal/mol  (dissociation)
  CC/C(=N/O)ON   barrier 48.7 ± 0.5 kcal/mol   reaction energy -14.5 ± 0.5 kcal/mol
  CC/C(=N\O)ON   barrier 64.8 ± 0.5 kcal/mol   reaction energy -18.4 ± 0.5 kcal/mol  ([1,3] hydrogen shift)
  C=CON.CN=O   barrier 73.9 ± 0.5 kcal/mol   reaction energy +27.8 ± 0.5 kcal/mol
Cc1ccc(CC(=N)O)cc1
  Cc1ccc(CC(N)=O)cc1   barrier 34.8 ± 0.8 kcal/mol   reaction energy -10.9 ± 0.8 kcal/mol  ([1,3] hydrogen shift)
  C=C1C=CC(C)=CC1.N#CO   barrier 76.4 ± 0.8 kcal/mol   reaction energy +61.3 ± 0.8 kcal/mol
  CC1=C[C@H]2[C@@H](C=C1)[C@@H]2C(=N)O   barrier 82.9 ± 2.1 kcal/mol   reaction energy +35.7 ± 0.8 kcal/mol
  Cc1ccc(C)cc1.N=C=O   barrier 84.0 ± 0.8 kcal/mol   reaction energy +5.5 ± 0.8 kcal/mol  (loss of isocyanic acid)
  CC1=CC/C(=C\C(=N)O)C=C1   barrier 94.9 ± 0.8 kcal/mol   reaction energy +28.6 ± 0.8 kcal/mol  (hydrogen shift)
  CC1=CCC2(C=C1)CC(O)=N2   barrier 100.7 ± 2.2 kcal/mol   reaction energy +43.3 ± 0.8 kcal/mol
  Cc1ccc(C)cc1.N#CO   barrier 105.5 ± 0.8 kcal/mol   reaction energy +30.2 ± 0.8 kcal/mol